Isomers by computed energy, kcal/mol (gas phase, no zero-point energy; best shapes found; ±0.7 kcal/mol)

CC[C@@]1(Cl)ON=C(C)[C@@H]1C < CC/C(Cl)=C(C)\C(C)=N/O < CC/C(Cl)=C(C)\C(C)=[NH+]/[O-] < CC1=C(Cl)C(C)[NH+]([O-])C1C < CC/C(Cl)=C(/C)C(C)N=O
0.0, 15.5, 26.0, 29.9, 34.3

CCN(C#N)C(N)=O < CCN(C#N)C(=N)O < CC/N=C(\N)OC#N
0.0, 17.6, 32.7